Calculated reactions, lowest barriers found (gas phase, no zero-point energy; products apart, ions in contact; closed-shell steps only)

Start: C=C/C=N\[C@H]1CO[C@@H](C)C1

| product | barrier (kcal/mol) | reaction energy (kcal/mol) |
|---|---|---|
| C/C=C\N=C1/COC(C)C1 | 34.9 ± 0.7 | -7.2 ± 0.7 |
| C/C=C\N1[C@H]2O[C@@H](C)C[C@H]21 | 53.8 ± 0.7 | 11.9 ± 0.7 |
| CC1CC/C=C\N=C\CO1 | 62.5 ± 0.7 | 8.9 ± 0.7 |
| C=C/C=N\C(CO)CC=C | 68.2 ± 0.7 | 9.8 ± 0.7 |
| C=C=C/N=C\CC(C)OC | 75.7 ± 0.7 | 33.3 ± 0.7 |
| CC1C/C=N\C=C\CCO1 | 78.1 ± 2.1 | 8.1 ± 0.7 |
| C=C/C=N\C(/C=C/C)CO | 84.7 ± 0.7 | 8.3 ± 0.7 |

Start: CC1(C)C=CC(=O)C1

| product | barrier (kcal/mol) | reaction energy (kcal/mol) |
|---|---|---|
| CC1(C)C=CC(O)=C1 | 75.6 ± 0.4 | 13.8 ± 0.3 |
| C=CC(C)(C)C=C=O | 82.6 ± 0.3 | 28.6 ± 0.3 |
| C[C@]12CC(=O)C[C@H]1C2 | 86.2 ± 0.3 | 9.9 ± 0.3 |

Start: C=C1CNC(=S)CC1O

| product | barrier (kcal/mol) | reaction energy (kcal/mol) |
|---|---|---|
| C=C1CSC(=N)CC1O | 47.4 ± 0.6 | 5.3 ± 0.6 |
| C=C(C=O)CNC(=C)S | 47.8 ± 0.6 | 23.4 ± 0.6 |
| C=C1NC/C(=C\O)CS1 | 52.6 ± 0.6 | 18.3 ± 0.6 |
| C=C1CN[C@]2(S)C[C@H]1O2 | 57.4 ± 0.7 | 27.8 ± 0.6 |
| C=C1C=CC(=S)NC1.O | 61.5 ± 0.6 | 5.2 ± 0.6 |
| C[C@]12CNC(=S)C[C@H]1O2 | 70.9 ± 0.6 | 5.0 ± 0.6 |
| C=C(C=N)C(O)CC=S | 73.7 ± 0.6 | 23.9 ± 0.6 |
| C[C@]12CN1C(=S)C[C@H]2O | 80.2 ± 0.6 | 22.7 ± 0.6 |
| C=CCNC(=S)CC=O | 88.8 ± 0.6 | 9.5 ± 0.6 |
| C=C(C=O)CNC(C)=S | 89.4 ± 0.7 | 5.8 ± 0.6 |

Start: CCSC(CC)(OC)N(C)C

| product | barrier (kcal/mol) | reaction energy (kcal/mol) |
|---|---|---|
| C/C=C(/SCC)N(C)C.CO | 62.2 ± 0.8 | 16.8 ± 0.8 |

Start: CCSC1=C(N)SC1=O

| product | barrier (kcal/mol) | reaction energy (kcal/mol) |
|---|---|---|
| C=C.NC1SC(=O)C1=S | 61.2 ± 0.6 | 35.2 ± 0.6 |

Start: C/C=C1\S\C1=C\S

| product | barrier (kcal/mol) | reaction energy (kcal/mol) |
|---|---|---|
| CCC1=C(C=S)S1 | 35.5 ± 0.5 | 8.0 ± 0.5 |
| S/C=C(/S)C1=CC1 | 63.4 ± 0.5 | 18.7 ± 0.5 |

Start: CN1OC[C@](S)(Br)[C@]1(C)N

| product | barrier (kcal/mol) | reaction energy (kcal/mol) |
|---|---|---|
| Br.CN1OCC(=S)C1(C)N | 34.0 ± 0.7 | 10.6 ± 0.7 |
| CNOCC(S)(Br)C(C)=N | 57.2 ± 0.7 | 9.7 ± 0.7 |
| C=N[C@@](C)(N)[C@@](S)(Br)CO | 58.1 ± 0.7 | -28.1 ± 0.7 |
| CNO/C=C(/S)C(C)=[NH2+].[Br-] | 62.5 ± 0.7 | 7.3 ± 0.9 |
| C=C(N)C(S)(Br)CONC | 62.8 ± 0.7 | 13.7 ± 0.8 |
| CC(N)N(C)OCC(=S)Br | 68.5 ± 0.8 | 13.8 ± 0.7 |

Start: C=C(C)C(=O)C=C=CC

| product | barrier (kcal/mol) | reaction energy (kcal/mol) |
|---|---|---|
| C=C(C)/C(O)=C/C1=CC1 | 57.7 ± 0.4 | 22.9 ± 0.4 |

Start: C[C@]1(F)C[C@]1(CO)C(=O)Cl

| product | barrier (kcal/mol) | reaction energy (kcal/mol) |
|---|---|---|
| C[C@]1(F)C[C@@]12COC2=O.Cl | 35.2 ± 0.7 | 13.3 ± 0.7 |
| C=O.CC1(F)C/C1=C(/O)Cl | 54.5 ± 0.7 | 51.3 ± 0.7 |
| C=O.CC1(F)C/C1=C(\O)Cl | 55.3 ± 0.7 | 51.1 ± 0.7 |
| C=C(C(=O)Cl)C(C)(F)CO | 58.1 ± 0.7 | -6.5 ± 0.7 |
| C[C@]1(F)CC(=O)[C@@]1(Cl)CO | 58.9 ± 0.7 | 0.8 ± 0.7 |
| C[C@]1(F)C[C@@]12CO[C@@]2(O)Cl | 61.4 ± 0.7 | 20.3 ± 0.7 |
| C=C(F)C/C(CO)=C(/O)Cl | 64.4 ± 0.7 | 11.8 ± 0.7 |
| CC(F)(CCl)C(=C=O)CO | 66.9 ± 2.1 | 4.0 ± 0.7 |

Start: CC1(Cl)COC(=O)O1

| product | barrier (kcal/mol) | reaction energy (kcal/mol) |
|---|---|---|
| CC(=O)COC(=O)Cl | 46.5 ± 0.6 | 10.9 ± 0.6 |
| C=C1COC(=O)O1.Cl | 47.9 ± 0.6 | 20.3 ± 0.6 |
| Cc1coc(=O)o1.Cl | 48.7 ± 0.6 | 16.1 ± 0.6 |
| CC(Cl)C=O.O=C=O | 67.8 ± 0.6 | -1.6 ± 0.6 |
| C=C(Cl)COC(=O)O | 73.0 ± 0.6 | 11.0 ± 0.6 |
| CC(Cl)(C=O)OC=O | 91.7 ± 0.6 | 18.9 ± 0.6 |
| CC(=O)OCC(=O)Cl | 96.7 ± 0.6 | 2.4 ± 0.6 |

Start: CC[C@H](CS)SC[C@H](O)S

| product | barrier (kcal/mol) | reaction energy (kcal/mol) |
|---|---|---|
| CCC(CS)SCC=S.O | 41.9 ± 0.7 | 13.5 ± 0.7 |
| CCC(CS)SCC=O.S | 50.6 ± 0.7 | 12.9 ± 0.7 |
| CC[C@H](S)CSC[C@H](O)S | 61.9 ± 0.8 | 1.5 ± 0.7 |
| C/C=C/CS.OC(S)CS | 72.8 ± 0.7 | 21.8 ± 0.7 |
| CC/C=C/S.OC(S)CS | 74.0 ± 0.7 | 22.5 ± 0.7 |
| C=C(CC)SCC(O)S.S | 77.7 ± 0.7 | 19.2 ± 0.7 |
| C=S.CCCSCC(O)S | 79.5 ± 0.7 | 29.1 ± 0.7 |
| CCC(CS)SC.OC=S | 80.4 ± 0.7 | 11.0 ± 0.7 |

Start: CC1(O)CNC=N1

| product | barrier (kcal/mol) | reaction energy (kcal/mol) |
|---|---|---|
| CC(=O)CNC=N | 43.9 ± 0.5 | 1.4 ± 0.5 |
| CN/C=N\C(C)=O | 55.1 ± 0.5 | 1.6 ± 0.5 |
| CC1=NC=NC1.O | 55.8 ± 0.5 | 9.8 ± 0.5 |
| C.OC1=NC=NC1 | 76.4 ± 0.5 | 9.7 ± 0.5 |
| C.O=C1CNC=N1 | 86.6 ± 0.5 | 4.0 ± 0.5 |